Calculated reactions (electronic energies, gas phase; products apart; closed-shell steps only; machine-learned potential)

FC([O:4][N:3]1[C][CH:2]=C1[NH2:1])=[O:5] → FC(=[O:4])[OH:5].[C]1[CH:2]2C(=[NH:1])[N:3]12 (fragmentation): broken N1-H6, N3-O4; formed C2-N3, O5-H6; Ea = 11 ± 1 kcal/mol, energy change +2 ± 1 kcal/mol

N[C:1]1=C[C][N:2]1[O:3]C(=O)F → N[C:1]1([O:3]C(=O)F)C=C=[N:2]1 ([1,4] shift of a group): broken N2-O3; formed C1-O3; Ea = 29 ± 2 kcal/mol, energy change -1 ± 2 kcal/mol

CC[NH:1][C@@H]([C@H](O)C#CO)[CH2:2]C → CC[NH2+:1][C@@H]([C@H](O)C#CO)[CH-:2]C ([1,3] hydrogen shift): broken C2-H3; formed N1-H3; Ea = 70 ± 1 kcal/mol, energy change +64 ± 1 kcal/mol

CCN[C@H:1](CC)[C@@H:2](C#CO)[OH:3] → CCN[CH2:1]CC.OC#C[CH:2]=[O:3] (fragmentation): broken C1-C2, O3-H4; formed C1-H4; Ea = 97 ± 1 kcal/mol, energy change +17 ± 1 kcal/mol

CC[C@H]([C@H](O)C#CO)[NH:3][CH2:2][CH3:1] → CC[C@H]([C@H](O)C#CO)[N:3]=[CH2:2].[CH4:1] (loss of methane): broken C1-C2, N3-H4; formed C1-H4; Ea = 103 ± 1 kcal/mol, energy change +16 ± 1 kcal/mol